Computed reactions, easiest found (electronic energies, gas phase; products apart; closed-shell steps only)

**CC(O)C1=C(N)C=NCC1**
- C/C=C1\CCN=CC1=N.O: energy change 11.6 ± 0.7 kcal/mol   activation energy 38.1 ± 0.7 kcal/mol  (loss of water)
- C[C@H](O)[C@H]1CC=NC=C1N: energy change 0.7 ± 0.7 kcal/mol   activation energy 45.2 ± 0.7 kcal/mol  ([1,5] hydrogen shift)
- C[C@H](O)[C@H]1CCN=CC1=N: energy change -1.9 ± 0.7 kcal/mol   activation energy 67.8 ± 2.1 kcal/mol
- C[C@H]1O[C@@]12CCN=C[C@H]2N: energy change 17.1 ± 0.7 kcal/mol   activation energy 79.9 ± 0.7 kcal/mol
- C.NC1=C(C=O)CCN=C1: energy change 2.8 ± 0.7 kcal/mol   activation energy 83.2 ± 0.7 kcal/mol  (loss of methane)

* * *

**C[C@]12CC[C@@]1(Cl)[C@H](F)C=NC2**
- C[C@@]12C=NC=C[C@]1(Cl)CC2.F: energy change 4.3 ± 0.8 kcal/mol   activation energy 64.9 ± 0.8 kcal/mol  (loss of hydrogen fluoride)
- C=C.CC1=C(Cl)C(F)C=NC1: energy change 20.5 ± 0.8 kcal/mol   activation energy 66.9 ± 2.1 kcal/mol  (retro-[2+2] cycloaddition)
- C=C(C)C/N=C\C(F)C(=C)Cl: energy change 22.0 ± 0.8 kcal/mol   activation energy 67.9 ± 2.2 kcal/mol
- C=N/C=C\F.CC1=C(Cl)CC1: energy change 49.6 ± 0.8 kcal/mol   activation energy 71.7 ± 0.8 kcal/mol  (retro-[4+2] cycloaddition)
- C[C@]12CC[C@](F)(Cl)[C@@H]1C=NC2: energy change -6.4 ± 0.8 kcal/mol   activation energy 80.6 ± 0.8 kcal/mol
- CC[C@]1(Cl)C(C)=CN=C[C@H]1F: energy change -7.7 ± 0.8 kcal/mol   activation energy 89.1 ± 0.8 kcal/mol
- CC1CC/C(Cl)=C(F)\C=N/C1: energy change 0.7 ± 0.8 kcal/mol   activation energy 91.9 ± 0.8 kcal/mol

* * *

**CC1=C=C(S)CC(N)C1**
- CC1=CC(=S)CC(N)C1: energy change -47.9 ± 0.6 kcal/mol   activation energy 22.0 ± 0.6 kcal/mol  ([1,3] hydrogen shift)
- CC1=CC([NH3+])CC(S)=[C-]1: energy change 31.9 ± 0.6 kcal/mol   activation energy 54.8 ± 0.6 kcal/mol  ([1,3] hydrogen shift)
- CC(=C=C=S)CC(C)N: energy change -9.7 ± 0.6 kcal/mol   activation energy 76.0 ± 0.6 kcal/mol